Easiest reactions found, calculated (electronic energies, gas phase; reactants and products apart; closed-shell steps only; machine-learned potential, ±0.6 kcal/mol)

reactant: N=C(CP)ON.NC=O
product: N=C(CP)ONC(N)O
barrier: 43.5 kcal/mol
reaction energy: -2.9 kcal/mol

reactant: N=C(CP)ON.NC=O
product: N=C(CPC(N)O)ON
barrier: 46.1 kcal/mol
reaction energy: 1.0 kcal/mol

reactant: N=C(CP)ON.NC=O
product: NO/C(CP)=N/C(N)O
barrier: 47.8 kcal/mol
reaction energy: 1.5 kcal/mol

reactant: N=C(CP)ON.NC=O
product: N=C(ON)[C@H](P)[C@H](N)O
barrier: 56.9 kcal/mol
reaction energy: 0.8 kcal/mol

reactant: N=C(CP)ON.NC=O
product: N=C(CPO)ON.[CH]N
barrier: 78.4 kcal/mol
reaction energy: 39.9 kcal/mol